Loss of isocyanic acid, calculated barrier and reaction energy (electronic energies, gas phase; products apart; closed-shell steps only; from a machine-learned potential, ±3 kJ/mol)

barrier, reaction energy in kJ/mol
- C=C(C#CCC)C(N)=O → C=C=C=CCC.N=C=O: 287, 123
- C/N=C(\CC(C)=O)CC(N)=O → C/N=C(/C)CC(C)=O.N=C=O: 363, 79
- C/N=C(/CC(N)=O)S(C)(=O)=O → C=C(NC)S(C)(=O)=O.N=C=O: 184, 62
- C/N=C(\C)C(N)=O → C/C=N\C.N=C=O: 416, 97
- C/N=C(/CC(N)=O)S(C)(=O)=O → C/N=C(/C)S(C)(=O)=O.N=C=O: 360, 75
- C/N=C(/C)C(N)=O → C/C=N/C.N=C=O: 340, 55